Calculated reactions and barriers (gas phase, electronic energies; reactants and products apart; closed-shell steps only; from a machine-learned potential)

C/C=C(\OC)[CH:1]([F:2])[SH:3] → C/C=C(\OC)[CH:1]=[S:3].[FH:2] (loss of hydrogen fluoride): broken C1-F2, S3-H4; formed F2-H4; Ea = 51 ± 1 kcal/mol, energy change +7 ± 1 kcal/mol


C#C[C@:1]([NH2:2])([SiH2:3]C)[C@@:4](C)(C=O)[Cl:5] → C#C[C:1](=[NH:2])[C:4](C)(C=O)[SiH2:3]C.[ClH:5] (loss of hydrogen chloride): broken C1-Si3, N2-H6, C4-Cl5; formed Si3-C4, Cl5-H6; Ea = 35 ± 1 kcal/mol, energy change +8 ± 1 kcal/mol

C[SiH2][C@@:2](N)(C#[CH:1])[C@:3](C)(Cl)C=[O:4] → C[SiH2][C:2](N)=C=[CH:1][O:4]/C=[C:3](/C)Cl ([3,3] sigmatropic shift): broken C2-C3; formed C1-O4; Ea = 43 ± 1 kcal/mol, energy change +10 ± 1 kcal/mol

C#C[C@](N)([SiH2]C)[C@:1](C=O)([CH3:2])[Cl:3] → C#CC(N)([SiH2]C)[C:1](C=O)=[CH2:2].[ClH:3] (loss of hydrogen chloride): broken C1-Cl3, C2-H4; formed Cl3-H4; Ea = 54 ± 1 kcal/mol, energy change +17 ± 1 kcal/mol

C#C[C@:1](N)([SiH2:2]C)[C@:3](C)(Cl)C=[O:4] → C#C/[C:1](N)=[SiH:2]/C.C/[C:3](Cl)=C\[OH:4] (fragmentation): broken C1-C3, Si2-H5; formed O4-H5; Ea = 57 ± 1 kcal/mol, energy change +47 ± 1 kcal/mol

C[C@@](Cl)(C=O)[C@:2](N)(C#[CH:1])[SiH2:3][CH3:4] → CC(Cl)(C=O)[C:2](N)=C=[CH2:1].[SiH2:3]=[CH2:4] (fragmentation): broken C2-Si3, C4-H5; formed C1-H5; Ea = 60 ± 1 kcal/mol, energy change +46 ± 1 kcal/mol

C[SiH2][C@@:2](N)(C#[CH:1])[C@:3](C)(Cl)[CH:4]=O → C[C:3](Cl)=[C:4]=O.C[SiH2][C:2](N)=C=[CH2:1] (fragmentation): broken C2-C3, C4-H5; formed C1-H5; Ea = 73 ± 1 kcal/mol, energy change +25 ± 1 kcal/mol


C([CH3:3])#[C:4]C1CO1.C=C(N)S[CH:1]=[NH:2] → C=C(N)S[C@@H:1]([NH2:2])[C:4](=C=[CH2:3])[C@@H]1CO1 (addition): broken C3-H5; formed C1-C4, N2-H5; Ea = 38 ± 1 kcal/mol, energy change -18 ± 1 kcal/mol


C[C:1]1(O)/C(=C/N)[O:2]1 → C/[C:1](O)=C(/C=[NH2+])[O-:2] (ring opening): broken C1-O2; Ea = 13 ± 1 kcal/mol, energy change -8 ± 1 kcal/mol

C[C:1]1(O)/C(=C/N)[O:2]1 → C/[C:1](O)=C(\C=[NH2+])[O-:2] (ring opening): broken C1-O2; Ea = 16 ± 1 kcal/mol, energy change -21 ± 1 kcal/mol


NCO[C@@H]1[O:1][C@@H:2]1[PH2:3] → NCOC([OH:1])[CH:2]=[PH:3] (rearrangement): broken O1-C2, P3-H4; formed O1-H4; Ea = 48 ± 1 kcal/mol, energy change -13 ± 1 kcal/mol

NC[O:1][C@@H:2]1O[C@@H:3]1[PH2:4] → NC[OH:1].O([CH:2])[CH:3]=[PH:4] (fragmentation): broken O1-C2, C2-C3, P4-H5; formed O1-H5; Ea = 80 ± 1 kcal/mol, energy change +70 ± 1 kcal/mol


C1C(=[CH2:1])[O:4][CH2:3][PH:2]1 → C(C([CH3:1])=[O:4])[P:2]=[CH2:3] (rearrangement): broken P2-H5, C3-O4; formed C1-H5; Ea = 54 ± 2 kcal/mol, energy change -4 ± 1 kcal/mol

C1O[C:2](=[CH2:1])C[PH:3]1 → C1O[C:2]2([CH3:1])C[P:3]12 (rearrangement): broken P3-H4; formed C1-H4, C2-P3; Ea = 64 ± 2 kcal/mol, energy change +15 ± 1 kcal/mol

C=C1C[PH:1][CH2:2][O:3]1 → C=C(C[P:1]=[CH2:2])[OH:3] (rearrangement): broken P1-H4, C2-O3; formed O3-H4; Ea = 65 ± 1 kcal/mol, energy change +9 ± 1 kcal/mol

C=[C:1]1[CH2:2]PC[O:3]1 → C=[C:1]=[CH:2]PC[OH:3] (rearrangement): broken C1-O3, C2-H4; formed O3-H4; Ea = 85 ± 1 kcal/mol, energy change +26 ± 1 kcal/mol


C/C([SH:1])=[N:2]\O.O=CN[N+:3]#[C-:4] → CC(=[S:1])[N:2](O)[C:4][NH:3]NC=O (addition): broken S1-H5; formed N2-C4, H5-N3; Ea = 11 ± 1 kcal/mol, energy change -21 ± 1 kcal/mol

C(=[O:4])[NH:5][N+:2]#[C-:3].C/C(=N\O)[SH:1] → C([OH:4])=[NH:5].C/C(=N\O)[S:1][C:3]#[N:2] (exchange): broken S1-H6, N2-N5; formed S1-C3, H6-O4; Ea = 27 ± 1 kcal/mol, energy change -42 ± 1 kcal/mol

C/C(S)=N\[OH:1].O=[CH:3][NH:4][N+]#[C-:2] → C/C(S)=N\[O:1][CH:3]=O.[N+](#[CH:2])[NH-:4] (exchange): broken O1-H5, C3-N4; formed O1-C3, H5-C2; Ea = 57 ± 1 kcal/mol, energy change +11 ± 1 kcal/mol


C[C@@H:1]1[O:2][N:3](C(=O)F)[C@@H:4]2[C:5](=O)[C@H:6]12 → C[CH:1]=[O:2].O=C(F)/[N:3]=[CH:4]\[CH:6]=[C:5]=O (loss of acetaldehyde): broken C1-C6, O2-N3, C4-C5; Ea = 48 ± 1 kcal/mol, energy change -39 ± 1 kcal/mol

C[C@@H]1ON(C(=O)F)[C@@H:1]2C(=[O:2])[C@H:3]12 → CC1ON(C(=O)F)[C:1]C([OH:2])=[CH:3]1 (rearrangement): broken C1-C3, C1-H4; formed O2-H4; Ea = 50 ± 1 kcal/mol, energy change +11 ± 1 kcal/mol

O=C(F)N1O[C@@H:2]([CH3:1])[C@H:4]2C(=[O:3])[C@@H]12 → O=C(F)N(O[CH:2]=[CH2:1])C1C([OH:3])=[CH:4]1 (rearrangement): broken C1-H5, C2-C4; formed O3-H5; Ea = 65 ± 1 kcal/mol, energy change +33 ± 1 kcal/mol